Calculated reaction energies (gas phase, no zero-point energy; products apart; closed-shell steps only; from a machine-learned potential, ±0.6 kcal/mol)

reaction, reaction energy (kcal/mol)
NCC1CSCCO1>>[NH3+]C[C-]1CSCCO1,70.1
NCC1CSCCO1>>NC/C=C/SCCO,14.4
NCC1CSCCO1>>C=COC(CN)CS,18.7
NCC1CSCCO1>>C=C(CN)OCCS,16.0
NCC1CSCCO1>>C=CSCC(O)CN,11.4
NCC1CSCCO1>>CC(CN)OCC=S,22.1
NCC1CSCCO1>>NC/C=C\SCCO,16.6
NCC1CSCCO1>>NCCCSCC=O,4.0
C/C=C(\C)N(C)C(=N)O>>C/C=C(\C)N(C)C(N)=O,-15.8
C/C=C(\C)N(C)C(=N)O>>CC/C(C)=N/C.N#CO,25.7
C/C=C(\C)N(C)C(=N)O>>[CH2-]/C(=C\C)[NH+](C)C(=N)O,66.7
C=C(CO)ON=C=NC>>CN(C#N)CC(=O)CO,-60.1
C=C(CO)ON=C=NC>>CN=C=NOC1(C)CO1,5.3